Computed reactions and their energies (gas phase, no zero-point energy; products apart; closed-shell steps only; ±0.5 kcal/mol)

CC(C=O)S(C)=O
- C/C=C\O.C=S=O: energy change +23 kcal/mol
- C/C(=C/O)S(C)=O: energy change 0 kcal/mol
- C/C(=C\[O-])[S+](C)O: energy change +15 kcal/mol
- C[CH-][S+](C)OC=O: energy change +12 kcal/mol
- [CH2-][S+](O)C(C)C=O: energy change +29 kcal/mol
- [CH2-][S+]1OC(O)C1C: energy change +26 kcal/mol
- C/C(=C\O)S(C)=O: energy change +5 kcal/mol


O=C[C@@H](CF)[C@@H]1CO1
- O=C/C(=C/CO)CF: energy change -14 kcal/mol
- CC(=O)C(C=O)CF: energy change -27 kcal/mol
- O=CCC(C=O)CF: energy change -23 kcal/mol


C=C(C)CC(C=O)C1CC1
- C=C1C[C@@H](O)[C@H](C2CC2)C1: energy change -7 kcal/mol
- CC1=C[C@@H](C2CC2)[C@@H](O)C1: energy change -9 kcal/mol
- CC1(C)CC(C2CC2)=CO1: energy change -8 kcal/mol
- C=C1COCC(C2CC2)C1: energy change -1 kcal/mol
- C=C(C)/C=C/C1CC1.C=O: energy change +26 kcal/mol
- C=CCC(C=O)CC(=C)C: energy change -5 kcal/mol


CC(C=O)c1ccc(N)cc1
- CC(C=O)C1=CCC(=N)C=C1: energy change +28 kcal/mol


O=C[C@@H](C[C@H]1CO1)[N+](=O)[O-]
- [C-]#[O+].[O-]/[N+](O)=C/CC1CO1: energy change +11 kcal/mol
- O=C/C=C/C1CO1.O=NO: energy change +12 kcal/mol
- O=CO/[N+]([O-])=C\CC1CO1: energy change +9 kcal/mol
- O=C/C(CC1CO1)=[N+](/[O-])O: energy change +3 kcal/mol
- O=C[C@@H](C[C@H]1CO1)ON=O: energy change +1 kcal/mol
- O=C[C@H]1C[C@]2(CO2)ON1O: energy change +1 kcal/mol
- O=C=CCC1CO1.O=NO: energy change +15 kcal/mol


N#Cc1ccc(CCC=O)cc1
- N#CC1=C[C@@H]2O[C@H]3CCC2=C[C@@H]13: energy change +77 kcal/mol


O=CCCC(F)F
- F.O=CC/C=C\F: energy change +23 kcal/mol
- F[C@@H]1CC[C@H](F)O1: energy change -6 kcal/mol
- O=C(F)CCCF: energy change -9 kcal/mol
- O=CCC(F)CF: energy change +9 kcal/mol
- C=CF.O=CCF: energy change +39 kcal/mol


CC(C=O)CN
- C/C=C\O.C=N: energy change +31 kcal/mol
- C/C=C/O.C=N: energy change +31 kcal/mol
- C[C@@H]1CN[C@H]1O: energy change +11 kcal/mol
- CC(C=N)CO: energy change +3 kcal/mol
- C=C(C)C=O.N: energy change +10 kcal/mol
- C=CC.NC=O: energy change +5 kcal/mol
- C/C=C/N.C=O: energy change +27 kcal/mol
- C/C=C\N.C=O: energy change +27 kcal/mol
- C[C@@H]1[C@H](N)[C@H]1O: energy change +18 kcal/mol
- C/C(=C/O)CN: energy change +4 kcal/mol
- C=N.CCC=O: energy change +23 kcal/mol
- CC(C)(N)C=O: energy change -4 kcal/mol


C#CCCCC=O
- C=C=C.C=CC=O: energy change +23 kcal/mol
- OC1C=C=CCC1: energy change +18 kcal/mol
- C#CC=C.C=CO: energy change +32 kcal/mol
- C1=CCCCOC=1: energy change +16 kcal/mol
- C#CCC/C=C/O: energy change +9 kcal/mol
- C=C1CCCC1=O: energy change -35 kcal/mol
- O=CC=C1CCC1: energy change -10 kcal/mol


CC(=O)C(C=O)CC(F)F
- C=C=O.O/C=C/CC(F)F: energy change +35 kcal/mol
- C/C(O)=C(/C=O)CC(F)F: energy change -4 kcal/mol
- C=C1O[C@@H](O)[C@@H]1CC(F)F: energy change +22 kcal/mol
- CC(=O)/C(=C\O)CC(F)F: energy change -4 kcal/mol
- CC(=O)C(C=O)/C=C\F.F: energy change +22 kcal/mol
- CC=O.O=C=CCC(F)F: energy change +28 kcal/mol
- C=C(O)C(C=O)CC(F)F: energy change +11 kcal/mol
- C=C(F)F.CC(=O)/C=C/O: energy change +32 kcal/mol


CC(=O)NC(C=O)CCC#N
- CC1=N[C@@H](CCC#N)[C@@H](O)O1: energy change +3 kcal/mol
- CC(=O)N1C(=N)CCC1C=O: energy change -1 kcal/mol
- C.N#CCCC(C=O)N=C=O: energy change +20 kcal/mol


O=CC(CB(O)O)C1CCC1
- OB1C[C@@H](C2CCC2)[C@@H](O)O1: energy change -1 kcal/mol
- CCC/C=C(\C=O)CB(O)O: energy change -10 kcal/mol
- O=COB(O)CCC1CCC1: energy change -3 kcal/mol